Calculated barriers (gas phase, no zero-point energy; from a machine-learned potential, ±0.6 kcal/mol)

{"reactant": "C#C/C=[N+](\\C)[BH2-]C", "reactions_kcal_mol": [{"product": "C=C=C[N+](=C)[BH2-]C", "barrier": 52.8, "type": "[1,5] hydrogen shift"}, {"product": "C=C=C[N+]1(C)[BH2-]C1", "barrier": 76.3}, {"product": "C.C#C/C=N\\BC", "barrier": 81.8, "type": "loss of methane"}]}

* * *

{"reactant": "CC#CC(=S)/C(C)=C/C", "reactions_kcal_mol": [{"product": "C=C=C=C(S)/C(C)=C/C", "barrier": 52.8, "type": "[1,5] hydrogen shift"}, {"product": "C=C/C(C)=C(\\S)C#CC", "barrier": 53.4, "type": "[1,5] hydrogen shift"}, {"product": "C=CC1=C(/C(C)=C/C)S1", "barrier": 72.7}, {"product": "CC#CC.CC=C=C=S", "barrier": 76.3}]}